Calculated start, saddle point and product (gas phase, electronic energies; ±0.02 eV)

CC(=C=O)CC(C)C → C[C@H]1CC(=O)[C@H](C)C1

Reactant (Å):
C 2.5 0.2 1.4
C 1.3 -0.4 0.7
C 1.5 -1.5 0.0
O 1.6 -2.5 -0.5
C 0.0 0.4 0.6
C -1.0 -0.2 -0.3
C -0.6 -0.0 -1.8
C -2.4 0.4 -0.1
H 3.4 -0.4 1.4
H 2.7 1.2 1.1
H 2.2 0.3 2.5
H 0.2 1.4 0.3
H -0.4 0.4 1.6
H -1.1 -1.3 -0.2
H 0.3 -0.5 -2.0
H -1.4 -0.4 -2.5
H -0.5 1.1 -2.0
H -3.1 0.1 -0.8
H -2.3 1.5 -0.2
H -2.7 0.3 0.9

Transition state (Å), 2.73 eV above it:
C 2.4 0.1 1.3
C 1.2 -0.1 0.4
C 1.2 -0.9 -0.7
O 2.0 -1.6 -1.3
C -0.2 0.4 0.8
C -1.2 -0.2 -0.1
C -0.5 -0.6 -1.3
C -2.4 0.7 -0.4
H 3.3 -0.3 0.8
H 2.5 1.1 1.6
H 2.3 -0.5 2.2
H -0.2 1.5 0.8
H -0.4 0.2 1.9
H -1.5 -1.1 0.4
H -0.6 -1.7 -1.7
H -0.6 0.0 -2.2
H 0.7 0.2 -1.2
H -3.1 0.2 -1.0
H -2.1 1.6 -0.9
H -2.9 1.0 0.6

Product (Å), at -1.00 eV:
C 2.0 -0.3 1.3
C 1.4 0.4 0.1
C 1.1 -0.5 -1.0
O 2.0 -1.1 -1.6
C -0.1 1.0 0.4
C -1.0 -0.2 0.0
C -0.3 -0.7 -1.3
C -2.4 0.3 -0.2
H 2.9 -0.8 1.0
H 2.2 0.4 2.1
H 1.3 -1.1 1.7
H -0.3 1.8 -0.2
H -0.2 1.2 1.5
H -1.0 -1.0 0.8
H -0.6 -1.7 -1.6
H -0.6 -0.0 -2.1
H 2.0 1.2 -0.2
H -3.1 -0.6 -0.5
H -2.5 1.1 -0.9
H -2.8 0.6 0.8

Bond lengths, start to saddle to product (Å; atoms in order): C7–H17 1.09, 1.47, 3.24; C2–H17 3.57, 1.71, 1.09; C3–C7 3.19, 1.82, 1.52


CCCC(C)=C=C=NS → CCC/C(C)=C\C#[N+][S-] ([1,4] hydrogen shift)

Reactant (Å):
C 0.2 -2.6 1.8
C 0.5 -1.3 1.1
C -0.4 -1.0 -0.0
C -0.0 0.3 -0.7
C 1.1 0.2 -1.7
C -0.7 1.4 -0.5
C -1.3 2.5 -0.3
N -2.0 3.5 0.0
S -1.7 5.0 -0.7
H 0.3 -3.5 1.1
H 0.8 -2.8 2.7
H -0.9 -2.6 2.1
H 1.6 -1.3 0.8
H 0.4 -0.5 1.9
H -0.3 -1.8 -0.8
H -1.4 -0.9 0.3
H 1.4 1.2 -2.1
H 0.9 -0.5 -2.5
H 2.0 -0.2 -1.2
H -0.6 4.7 -1.4

Transition state (Å), 1.44 eV above it:
C 0.3 -2.5 1.6
C 0.6 -1.1 1.0
C -0.4 -0.8 -0.1
C -0.1 0.5 -0.8
C 1.1 0.5 -1.7
C -0.7 1.6 -0.5
C -1.8 2.0 0.3
N -2.2 3.2 0.3
S -1.5 4.4 -0.6
H 0.5 -3.3 0.9
H 1.0 -2.7 2.5
H -0.7 -2.6 2.0
H 1.6 -1.1 0.7
H 0.4 -0.4 1.8
H -0.3 -1.6 -0.9
H -1.4 -0.8 0.2
H 1.3 1.5 -2.1
H 0.9 -0.1 -2.6
H 2.0 0.1 -1.3
H -0.6 3.0 -1.0

Product (Å), at -1.14 eV:
C -0.6 -1.6 2.1
C 0.3 -0.7 1.2
C -0.4 -0.6 -0.2
C 0.4 0.2 -1.2
C 1.5 -0.5 -1.9
C 0.2 1.6 -1.3
C -0.8 2.3 -0.6
N -1.6 2.9 0.0
S -2.7 3.6 0.9
H -0.7 -2.6 1.7
H -0.1 -1.6 3.1
H -1.5 -1.1 2.3
H 1.3 -1.1 1.0
H 0.4 0.3 1.6
H -0.6 -1.6 -0.6
H -1.4 -0.1 -0.1
H 2.1 0.2 -2.5
H 1.0 -1.2 -2.6
H 2.1 -1.0 -1.2
H 0.9 2.2 -2.0

Changing bonds at start, saddle and product (Å; atoms numbered as listed): S9–H20 1.35, 1.69, 4.78; C6–H20 3.38, 1.48, 1.08